Calculated relative energies of isomers, kcal/mol (electronic energies, gas phase; best shapes found; from a machine-learned potential, ±0.6 kcal/mol)

isomer,energy
C=CC1=C(N)CCC1,0.0
C/C=C1/CCCC1=N,0.8
C=CC(=C=N)CCC,25.6
C=CCC(=C=N)CC,29.4

isomer,energy
C=C1C(C)=NC1N(C)N,0.0
C=C=C(C)/N=C/N(C)N,1.4
C=C1NC(N(C)N)C1=C,4.2

isomer,energy
N/C1=C\CCC(=O)CNC1,0.0
C=C/C(N)=C/NCC(C)=O,0.8
C=CC(=N)CNCC(C)=O,3.2
C=CC1(N)CNCC(=C)O1,7.3
C[C@H]1CC2=CNC[C@]1(N)O2,14.9
C=CC(=N)CNCC(=C)O,15.5
C=C[C@]1(N)CN2C[C@]2(C)O1,17.0
C=C[C@]1(N)CN2C[C@@]2(C)O1,17.1
C=C1CNC[C@]2(N[C@@H]2C)O1,18.8

isomer,energy
CC(=N)N1CN=C(Cl)C1C,0.0
C=N[C@]1(Cl)NC(C)=N[C@H]1C,1.3
C/C=N\C1(C)CN=C(Cl)N1,8.2

isomer,energy
OCC1=CCCCC1F,0.0
C=CCC(F)C(=C)CO,24.7
C=C[C@H](F)[C@H](C=C)CO,25.1
C=CCC/C(=C/F)CO,25.9

isomer,energy
C=CC1(F)CCCO1,0.0
C=CCC(O)(F)C=C,8.7
C=C[C@H]1OCC[C@H]1F,10.4
C=C/C(F)=C/CCO,15.4